Calculated relative energies of isomers, kcal/mol (electronic energies, gas phase; best shapes found; ±0.6 kcal/mol)

CC1(C)S[C@H]2CC[C@]21Cl  0.0
CC(C)=C(Cl)CCC=S  0.8
C=CSC(C)(C)C(=C)Cl  5.4

CC(=O)CN(C=O)CCC(=O)O  0.0
O=CCCN(C=O)CCC(=O)O  9.2
O=CN(CCC(=O)O)CC1CO1  28.9

O=C1S[C@H]2COC=C[C@@H]12  0.0
OC(=S)C1C=COC=C1  7.2
C=CSC(=O)/C=C/C=O  11.7
C=CSC(=O)/C=C\C=O  13.9
O=CC1C=COCC1=S  18.4
OC1=C2C=COCC2S1  23.4
O=C=C/C=C\OCC=S  38.8

CNC1=CC[SiH2]CC1  0.0
CNC1=CC[SiH2]C1C  1.0
C/N=C1/CC[SiH2]C1C  1.6
CC[SiH2]CC=C=NC  23.5
CC/C(=N/C)C1C[SiH2]1  29.6
CC[SiH2]CC#CNC  34.9
C/C=C(/NC)C(C)=[SiH2]  43.2